Calculated reaction path (electronic energies, gas phase; ±0.5 kcal/mol)

FC12CCCC(=CO1)C2 → O=C[C@]12CCC[C@@]1(F)C2 ([1,3] shift of a group)

18
reactant, positions in Å
F 0.50 1.91 -1.91
C 0.01 0.96 -1.08
C 0.50 1.17 0.38
C 0.88 -0.15 1.13
C -0.13 -1.33 0.92
C -0.77 -0.96 -0.39
C -1.76 -0.04 -0.39
O -1.45 1.06 -1.15
C 0.22 -0.47 -1.46
H 1.38 1.80 0.34
H -0.27 1.72 0.92
H 1.86 -0.47 0.78
H 0.99 0.07 2.19
H 0.40 -2.28 0.91
H -0.87 -1.35 1.72
H -2.62 0.04 0.26
H 1.23 -0.83 -1.31
H -0.12 -0.67 -2.47

18
transition state, 31.8 kcal/mol above the reactant
F 0.38 1.91 -1.86
C 0.32 0.89 -1.04
C 0.66 1.18 0.38
C 0.95 -0.11 1.17
C -0.13 -1.21 0.92
C -0.77 -0.88 -0.40
C -1.88 -0.04 -0.42
O -1.89 1.03 -1.09
C 0.24 -0.48 -1.48
H 1.55 1.83 0.38
H -0.15 1.77 0.81
H 1.92 -0.49 0.85
H 1.03 0.12 2.23
H 0.36 -2.19 0.94
H -0.88 -1.20 1.71
H -2.78 -0.33 0.13
H 1.16 -1.03 -1.33
H -0.12 -0.57 -2.50

18
product, -20.7 kcal/mol relative to the reactant
F -0.33 2.01 -1.24
C 0.20 0.90 -0.66
C 1.04 1.14 0.56
C 1.08 -0.23 1.25
C -0.27 -0.88 0.93
C -0.65 -0.34 -0.43
C -2.06 -0.33 -0.86
O -2.44 -0.17 -2.00
C 0.42 -0.28 -1.51
H 2.03 1.53 0.32
H 0.52 1.88 1.18
H 1.89 -0.83 0.83
H 1.26 -0.14 2.32
H -0.22 -1.97 0.96
H -1.03 -0.56 1.66
H -2.80 -0.44 -0.04
H 1.32 -0.88 -1.39
H 0.01 -0.22 -2.51

Bond lengths, start to saddle to product (Å; atoms in order): C2–O8 1.46, 2.21, 3.15; C2–C6 2.18, 2.17, 1.52


[BH3-]C(C)C=[OH+] → BC(C)CO ([1,3] hydrogen shift)

14
reactant, positions in Å
C -0.43 -0.60 0.84
C 0.45 -0.36 -0.17
C 0.05 -0.59 -1.60
O -0.14 -0.71 2.14
H -1.47 -0.80 0.64
H 1.51 -0.35 0.06
H -1.02 -0.46 -1.72
H 0.56 0.11 -2.25
H 0.31 -1.61 -1.91
H 0.76 -0.42 2.30
B -0.06 1.41 0.38
H 0.73 1.64 1.24
H -1.21 1.50 0.72
H 0.13 1.87 -0.71

14
transition state, 2.4 kcal/mol above the reactant
C -0.40 -0.12 0.97
C 0.54 -0.22 -0.07
C 0.32 -1.23 -1.17
O -0.09 0.24 2.24
H -1.34 -0.65 0.92
H 1.56 -0.04 0.22
H 0.79 -0.89 -2.09
H 0.73 -2.20 -0.91
H -0.74 -1.35 -1.37
H 0.79 0.63 2.24
B -0.28 1.27 -0.29
H 0.44 2.15 0.08
H -1.23 1.28 0.51
H -0.81 1.24 -1.36

14
product, -13.6 kcal/mol relative to the reactant
C -0.35 -0.26 1.20
C 0.31 -0.10 -0.17
C -0.31 -1.04 -1.20
O 0.30 0.46 2.23
H -0.33 -1.31 1.51
H 1.37 -0.40 -0.03
H 0.21 -0.98 -2.15
H -0.27 -2.08 -0.86
H -1.36 -0.79 -1.37
H 0.28 1.39 1.99
B 0.53 1.36 -0.65
H 0.50 2.29 0.10
H -1.41 0.03 1.12
H 0.81 1.58 -1.79

Changing bonds at start, saddle and product (Å; atoms numbered as listed): B11–H13 1.20, 1.24, 2.95; C1–H13 2.25, 1.69, 1.10